Calculated reactions (gas phase, electronic energies; from a machine-learned potential, ±0.5 kcal/mol)

**N[C@@]12C[C@@H](OP1)O2**

| product | barrier (kcal/mol) | kind |
|---|---|---|
| N/C(CC=O)=[PH+]/[O-] | 17.8 |  |
| C=COPC(N)=O | 38.8 |  |
| NC(=O)C/C=[O+]\[PH-] | 40.0 |  |